Calculated reactions (gas phase, no zero-point energy)

Reactant: CNC(=O)C(N)O
Product: CNC(=O)C=O.N
Barrier: 1.74 ± 0.02 eV

Reactant: CNC(=O)C(N)O
Product: C/N=C(/O)C(N)O
Barrier: 2.22 ± 0.02 eV

Reactant: CNC(=O)C(N)O
Product: CN.NC=O.[C-]#[O+]
Barrier: 2.55 ± 0.02 eV

Reactant: CNC(=O)C(N)O
Product: CN[C@]1(O)N[C@@H]1O
Barrier: 2.57 ± 0.02 eV

Reactant: CNC(=O)C(N)O
Product: CNC(=O)C=N.O
Barrier: 2.59 ± 0.02 eV

Reactant: CNC(=O)C(N)O
Product: CN/C(O)=C(/N)O
Barrier: 3.32 ± 0.02 eV

Reactant: CNC(=O)C(N)O
Product: CNC=O.NC=O
Barrier: 3.45 ± 0.02 eV

Reactant: O=C=C(F)P1C=NC1
Product: C=N/C=P/C(F)=C=O
Barrier: 0.83 ± 0.02 eV

Reactant: O=C=C(F)P1C=NC1
Product: C=N/C=P\C(F)=C=O
Barrier: 1.40 ± 0.03 eV

Reactant: O=C=C(F)P1C=NC1
Product: O=C1C=NCP=C1F
Barrier: 1.72 ± 0.03 eV

Reactant: O=C=C(F)P1C=NC1
Product: O=C[C@]1(F)[C@@H]2N=CP21
Barrier: 2.09 ± 0.03 eV

Reactant: COCNC(=O)C(N)C#N
Product: C=NC(=O)C(N)C#N.CO
Barrier: 2.30 ± 0.03 eV

Reactant: COCNC(=O)C(N)C#N
Product: COCN/C(O)=C(\N)C#N
Barrier: 2.55 ± 0.03 eV

Reactant: CC(C)(C)C=[SH+]
Product: CC1[SH+]C1(C)C
Barrier: 0.70 ± 0.02 eV

Reactant: CC(C)(C)C=[SH+]
Product: C[C+](C)C(C)S
Barrier: 0.71 ± 0.02 eV

Reactant: CC(C)(C)C=[SH+]
Product: C[C+](C)CCS
Barrier: 1.29 ± 0.02 eV

Reactant: CC(C)(C)C=[SH+]
Product: C.CC1(C)C=[S+]1
Barrier: 2.24 ± 0.02 eV

Reactant: CC(C)(C)C=[SH+]
Product: CC(C)(C)C#[S+].[H][H]
Barrier: 2.97 ± 0.09 eV

Reactant: O=C=C=NC1N[SiH2]1
Product: C1=N[SiH2]1.N#CC=O
Barrier: 0.86 ± 0.02 eV

Reactant: O=C=C=NC1N[SiH2]1
Product: O=C=C/N=C\[NH+]=[SiH-]
Barrier: 1.14 ± 0.03 eV

Reactant: CC(CCl)N=[N+]=[N-]
Product: CC(=N)CCl.N#N
Barrier: 1.76 ± 0.09 eV

Reactant: CC(CCl)N=[N+]=[N-]
Product: C/N=C\CCl.N#N
Barrier: 1.80 ± 0.09 eV

Reactant: CC(CCl)N=[N+]=[N-]
Product: C/C=N\CCl.N#N
Barrier: 1.95 ± 0.09 eV

Reactant: CC(CCl)N=[N+]=[N-]
Product: C=CCCl.[N-]=[N+]=N
Barrier: 1.98 ± 0.02 eV

Reactant: CC(CCl)N=[N+]=[N-]
Product: C/C=C\Cl.[N-]=[N+]=N
Barrier: 2.09 ± 0.02 eV

Reactant: CC(CCl)N=[N+]=[N-]
Product: C/C(CCl)=N\N=N
Barrier: 2.69 ± 0.02 eV

Reactant: CC(CCl)N=[N+]=[N-]
Product: C/C(CCl)=N/N=N
Barrier: 2.83 ± 0.02 eV

Reactant: CNC(=O)C(N)N
Product: C/N=C(/O)C(N)N
Barrier: 2.25 ± 0.02 eV

Reactant: CNC(=O)C(N)N
Product: CNC(=O)C=N.N
Barrier: 2.28 ± 0.02 eV

Reactant: CNC(=O)C(N)N
Product: CN[C@]1(O)N[C@@H]1N
Barrier: 2.55 ± 0.02 eV

Reactant: CNC(=O)C(N)N
Product: CNC(O)=C(N)N
Barrier: 3.17 ± 0.02 eV

Reactant: CNC(=O)C(N)N
Product: C[NH2+]C([O-])=C(N)N
Barrier: 3.48 ± 0.02 eV

Reactant: CCC[C@H](CO)[C@](C)(N)F
Product: CCC/C(CO)=C(/C)N.F
Barrier: 1.72 ± 0.03 eV

Reactant: CCC[C@H](CO)[C@](C)(N)F
Product: CCCC(CO)C(C)=N.F
Barrier: 2.00 ± 0.03 eV

Reactant: CCC[C@H](CO)[C@](C)(N)F
Product: C=C(CCC)C(C)(N)F.O
Barrier: 3.25 ± 0.03 eV

Reactant: CCC[C@H](CO)[C@](C)(N)F
Product: CCC/C(CO)=C(\C)N.F
Barrier: 3.29 ± 0.03 eV

Reactant: CCC[C@H](CO)[C@](C)(N)F
Product: C=C(N)C(CO)CCC.F
Barrier: 3.34 ± 0.03 eV

Reactant: CCC[C@H](CO)[C@](C)(N)F
Product: C=O.CCCCC(C)(N)F
Barrier: 4.08 ± 0.03 eV

Reactant: CCC[C@H](CO)[C@](C)(N)F
Product: CCC[C@H](O)C[C@](C)(N)F
Barrier: 4.93 ± 0.03 eV

Reactant: C/C(=C\F)N(C)N=C=S
Product: C/N=C(\C)C(F)SC#N
Barrier: 0.67 ± 0.03 eV

Reactant: C/C(=C\F)N(C)N=C=S
Product: CC1=[N+](C)N=C([S-])C1F
Barrier: 0.93 ± 0.03 eV

Reactant: C/C(=C\F)N(C)N=C=S
Product: C=C1C(F)C(S)=NN1C
Barrier: 2.87 ± 0.03 eV

Reactant: CC[C@H](S)O[C@H]1CNCN1
Product: CCC=S.OC1CNCN1
Barrier: 1.78 ± 0.03 eV

Reactant: CC[C@H](S)O[C@H]1CNCN1
Product: C1=NCNC1.CCC(O)S
Barrier: 2.06 ± 0.03 eV

Reactant: CNC(=O)C(N)OC(C)=O
Product: CC(=O)O.CNC(=O)C=N
Barrier: 0.99 ± 0.03 eV

Reactant: CNC(=O)C(N)OC(C)=O
Product: CNC(=O)[C@H]1N[C@](C)(O)O1
Barrier: 2.69 ± 0.03 eV

Reactant: CNC(=O)C(N)OC(C)=O
Product: CC(=O)N(C)C(=O)C(N)O
Barrier: 2.78 ± 0.03 eV

Reactant: CNC(=O)C(N)OC(C)=O
Product: C=C(O)OC(N)C(=O)NC
Barrier: 3.20 ± 0.03 eV

Reactant: CNC(=O)C(N)OC(C)=O
Product: CN/C(O)=C(/N)OC(C)=O
Barrier: 3.27 ± 0.03 eV

Reactant: CC(F)N=[N+]=[N-]
Product: C/N=C/F.N#N
Barrier: 1.56 ± 0.02 eV

Reactant: CC(F)N=[N+]=[N-]
Product: C=CF.[N-]=[N+]=N
Barrier: 2.24 ± 0.02 eV

Reactant: CC(F)N=[N+]=[N-]
Product: C=CN=[N+]=[N-].F
Barrier: 2.51 ± 0.02 eV

Reactant: CC(F)N=[N+]=[N-]
Product: C/C=N/N=N\F
Barrier: 2.59 ± 0.02 eV

Reactant: CC(F)N=[N+]=[N-]
Product: C/C(F)=N/N=N
Barrier: 2.81 ± 0.02 eV